Calculated reaction energies (gas phase, electronic energies; products apart; ±0.02 eV)

Start: ClN[C@H]1[C@H]2C[C@@]12Cl

| product | reaction energy (eV) |
|---|---|
| C=C/C(Cl)=C/NCl | -1.34 |
| Cl.N=C1[C@H]2C[C@@]12Cl | -0.35 |
| Cl/N=C/C1(Cl)CC1 | -1.21 |